Computed reactions, easiest found (electronic energies, gas phase; reactants and products apart; closed-shell steps only; from a machine-learned potential, ±0.5 kcal/mol)

reaction, reaction energy, barrier (kcal/mol)
CCCF.CO>>CCCOC.F  -4  61
CCCF.CO>>CCCCO.F  -13  84
CCCF.CO>>CCF.COC  9  110
CC(=O)NCF.CO>>COC(C)(O)NCF  0  37
CC(=O)NCF.CO>>COCNC(C)=O.F  -4  40